Calculated reactions (gas phase, no zero-point energy; relative to separate molecules; machine-learned potential)

reaction, barrier (kJ/mol)
C/C(CN)=N/N.CC/C=C/CO >> C/C=C/[C@H](CO)N(N)[C@@H](C)CN  185 ± 4
C/C(CN)=N/N.CC/C=C/CO >> CCC(CCO)C/C(CN)=N/N  366 ± 4
C=C1COC2CC=C1O2 >> C=C1CO[C@H]2C[C@@H]1[C]O2  149 ± 2
C=C1COC2CC=C1O2 >> C=C1CC(CC=O)C1=O  232 ± 2
C=C1COC2CC=C1O2 >> C=C(CO)c1ccco1  242 ± 2
C=C1COC2CC=C1O2 >> CC1=C2C=CC(OC1)O2  278 ± 3
C=C1COC2CC=C1O2 >> C=C(C#CCC=O)CO  357 ± 2
Cc1nnc[nH]c1=O >> Cc1nncnc1O  175 ± 2
Cc1nnc[nH]c1=O >> C=C1NN=CNC1=O  286 ± 2
Cc1nnc[nH]c1=O >> CC12N=NCN1C2=O  343 ± 2
Cc1nnc[nH]c1=O >> C=C1N=NCNC1=O  354 ± 2
Cc1nnc[nH]c1=O >> CC12NN1C=NC2=O  448 ± 2
BC(=C)SN=C.CC(Br)CCP >> C=N[S+]1[BH2-]C1CPCCC(C)Br  219 ± 4
BC(=C)SN=C.CC(Br)CCP >> BC(=C)SNC[C@H](CP)[C@H](C)Br  355 ± 4
BC/C=C(\C=C)C(=C)N=N >> BCCC(=C=C)C=C.N#N  95 ± 3
BC/C=C(\C=C)C(=C)N=N >> C=C[C@H](C(=C)[N+]#N)[C@H]1[BH2-]C1  168 ± 3
BC/C=C(\C=C)C(=C)N=N >> BCC1CC=C1C(=C)N=N  226 ± 3
CC1=C(Br)CSCC1 >> C=C(C)C(=C)Br.C=S  225 ± 3
CC1=C(Br)CSCC1 >> C=C(Br)C1(C)CCS1  274 ± 9
CC1=C(Br)CSCC1 >> C=C(Br)C(C)CC=S  294 ± 2
CC1=C(Br)CSCC1 >> C=C(Br)/C(C)=C\CS  296 ± 9
CC1=C(Br)CSCC1 >> C=C/C(C)=C(/Br)CS  318 ± 2
CC1=C(Br)CSCC1 >> Br.CC1=C=CSCC1  327 ± 2
CC1=C(Br)CSCC1 >> CC/C(C)=C(/Br)C=S  335 ± 9
C=CS[C@H]1C[C@H](Br)N1 >> Br.C=CSC1CC=N1  106 ± 2
C=CS[C@H]1C[C@H](Br)N1 >> C=CSC(Br)CC=N  160 ± 3
C=CS[C@H]1C[C@H](Br)N1 >> BrC1C=CN1.CC=S  219 ± 2
C=CS[C@H]1C[C@H](Br)N1 >> C=CNC(Br)CC=S  235 ± 2
C=CS[C@H]1C[C@H](Br)N1 >> BrC1C=CN1.C=CS  255 ± 2
C=CS[C@H]1C[C@H](Br)N1 >> C=CBr.C=CSC=N  262 ± 9
C=CS[C@H]1C[C@H](Br)N1 >> Br[C@H]1C[C@@H]2SCCN12  290 ± 2
C=CC#CC#N.C[SiH](F)Br >> C[Si](F)(Br)CC=C=CC#N  169 ± 3
C=CC#CC#N.C[SiH](F)Br >> C=C/C=C(/C#N)[Si](C)(F)Br  179 ± 3
C=CC#CC#N.C[SiH](F)Br >> CC=C=C(C#N)[Si](C)(F)Br  181 ± 3
C=CC#CC#N.C[SiH](F)Br >> C=CC=C=C=N[Si](C)(F)Br  181 ± 3
C=CC#CC#N.C[SiH](F)Br >> C=CC(=C=C=N)[Si](C)(F)Br  296 ± 3